Calculated reactions and barriers (gas phase, no zero-point energy; reactants and products apart; closed-shell steps only)

reactant: C=N[C@@H]1[C:3]2=C[C@H:4]12.Cl/[CH:1]=[C:2]1/NO1
product: C=N[C@@H]1[C@@:3]2(C=[CH:4]1)[C@H:1](Cl)[C@@:2]21NO1
bonds: broken C3–C4; formed C1–C3, C2–C3
reaction energy: -262 ± 3 kJ/mol
barrier: 16 ± 3 kJ/mol

reactant: CC1=C([C:1](F)([NH2:2])[Cl:3])OCS1
product: CC1=C([C:1](F)=[NH:2])OCS1.[ClH:3]
bonds: broken C1–Cl3, N2–H4; formed Cl3–H4
reaction energy: 31 ± 3 kJ/mol
barrier: 81 ± 3 kJ/mol

reactant: N[C:2](F)(C1=C([CH3:1])SCO1)[Cl:3]
product: N/[C:2](F)=C1\OCSC1=[CH2:1].[ClH:3]
bonds: broken C1–H4, C2–Cl3; formed Cl3–H4
reaction energy: 82 ± 3 kJ/mol
barrier: 124 ± 3 kJ/mol

reactant: CC1=C([C:1](Cl)([NH2:2])[F:3])OCS1
product: CC1=C([C:1](Cl)=[NH:2])OCS1.[FH:3]
bonds: broken C1–F3, N2–H4; formed F3–H4
reaction energy: 46 ± 3 kJ/mol
barrier: 186 ± 3 kJ/mol

reactant: N[C:2](Cl)(C1=C([CH3:1])SCO1)[F:3]
product: N/[C:2](Cl)=C1\OCSC1=[CH2:1].[FH:3]
bonds: broken C1–H4, C2–F3; formed F3–H4
reaction energy: 67 ± 3 kJ/mol
barrier: 197 ± 3 kJ/mol

reactant: CC1=[C:1](C(N)(F)Cl)O[CH2:2][S:3]1
product: CC([C@:1]1([C@@](N)(F)Cl)O[CH2:2]1)=[S:3]
bonds: broken C2–S3; formed C1–C2
reaction energy: 81 ± 3 kJ/mol
barrier: 287 ± 3 kJ/mol

reactant: C1=CO[N:4]=C([O:3][N:2]=[CH2:1])C1
product: C1=CO[NH:4]C(=[O:3])C1.[CH:1]#[N:2]
bonds: broken C1–H5, N2–O3; formed N4–H5
reaction energy: -148 ± 3 kJ/mol
barrier: 107 ± 3 kJ/mol

reactant: C1=CO[N:2]=C(ON=[CH2:1])C1
product: C1=CO[N+:2]2=C(C1)O[N-][CH2:1]2
bonds: formed C1–N2
reaction energy: 152 ± 3 kJ/mol
barrier: 161 ± 3 kJ/mol

reactant: CS[C@:1]1([N:2]=S)C[C@@:3]1(F)[OH:4]
product: CS/[C:1](C[C:3](F)=[O:4])=[NH+:2]\[S-]
bonds: broken C1–C3, O4–H5; formed N2–H5
reaction energy: -201 ± 9 kJ/mol
barrier: 14 ± 9 kJ/mol

reactant: FCSC[CH:2]=[O:1].S=C1[CH:3]=N[CH2:4]1
product: FCSC[C@H:2]([OH:1])[C@H:3]1N=[CH:4]C1=S
bonds: broken C4–H5; formed O1–H5, C2–C3
reaction energy: -75 ± 3 kJ/mol
barrier: 150 ± 3 kJ/mol

reactant: FCSC[CH:2]=[O:1].S=C1[CH:3]=N[CH2:4]1
product: FCSC[C@H:2]([OH:1])[C@@H:3]1N=[CH:4]C1=S
bonds: broken C4–H5; formed O1–H5, C2–C3
reaction energy: -72 ± 3 kJ/mol
barrier: 165 ± 3 kJ/mol

reactant: C1=N[CH2:4]C1=[S:3].FCSC[CH:2]=[O:1]
product: FCSC[CH:2]([OH:1])[S:3]C1=CN=[CH:4]1
bonds: broken C4–H5; formed O1–H5, C2–S3
reaction energy: 82 ± 3 kJ/mol
barrier: 193 ± 3 kJ/mol

reactant: CC(N)(O)[OH:3].CCC/[CH:1]=[N:2]/C
product: CCC[C@@H:1]([NH:2]C)[O:3][C@](C)(N)O
bonds: broken O3–H4; formed C1–O3, N2–H4
reaction energy: -46 ± 3 kJ/mol
barrier: 131 ± 3 kJ/mol

reactant: CC(O)(O)[NH2:4].CC[CH2:1]/[CH:2]=[N:3]/C
product: CC[CH2:1][NH:4]C(C)(O)O.C[NH:3][CH:2]
bonds: broken C1–C2, N4–H5; formed C1–N4, N3–H5
reaction energy: 199 ± 3 kJ/mol
barrier: 481 ± 3 kJ/mol

reactant: C/[C:1](S)=C1/ONS[C:2]1(N)[CH2:3][OH:4]
product: C[CH:1](S)C1=[C:2](N)SNO1.[CH2:3]=[O:4]
bonds: broken C2–C3, O4–H5; formed C1–H5
reaction energy: 94 ± 3 kJ/mol
barrier: 218 ± 3 kJ/mol

reactant: C/C(=C1/ONSC1(CO)[NH2:2])[SH:1]
product: C/C(=C1/ONSC1(CO)[NH3+:2])[S-:1]
bonds: broken S1–H3; formed N2–H3
reaction energy: 179 ± 3 kJ/mol
barrier: 237 ± 3 kJ/mol

reactant: CC(N)C(=[O:1])[O:2][CH2:3][NH2:4]
product: CC(N)C([OH:1])=[O:2].[CH2:3]=[NH:4]
bonds: broken O2–C3, N4–H5; formed O1–H5
reaction energy: 82 ± 2 kJ/mol
barrier: 119 ± 2 kJ/mol

reactant: NCOC(=O)[CH:2]([CH3:1])[NH2:3]
product: NCOC(=O)[CH:2]=[CH2:1].[NH3:3]
bonds: broken C1–H4, C2–N3; formed N3–H4
reaction energy: 69 ± 2 kJ/mol
barrier: 306 ± 2 kJ/mol

reactant: CC([NH2:1])[C:2](=O)[O:3]CN
product: CC1[NH:1][C:2]1=O.NC[OH:3]
bonds: broken N1–H4, C2–O3; formed N1–C2, O3–H4
reaction energy: 224 ± 2 kJ/mol
barrier: 336 ± 2 kJ/mol

reactant: C[CH:1](N)[C:2](=O)[O:3]CN
product: C[C:1](N)=[C:2]=O.NC[OH:3]
bonds: broken C1–H4, C2–O3; formed O3–H4
reaction energy: 198 ± 2 kJ/mol
barrier: 350 ± 2 kJ/mol

reactant: C[CH:1](N)C(OCN)=[O:2]
product: C/[C:1](N)=C(\OCN)[OH:2]
bonds: broken C1–H3; formed O2–H3
reaction energy: 102 ± 2 kJ/mol
barrier: 362 ± 2 kJ/mol